Hydrogen transfer between molecules, calculated reaction energy and barrier (electronic energies, gas phase; relative to separate molecules; products in contact; closed-shell steps only)

reaction energy, barrier in eV
C#CC(=C)N=O.CN(C)NC#N>>C#C/C(C)=N/[O-].C[N+](C)=NC#N  +0.23 ± 0.09  1.47 ± 0.09
CC(=S)n1ncnn1.N/C(O)=C/CS>>CC(=S)N1N=CN[N-]1.[NH2+]=C(O)/C=C/S  +1.87 ± 0.10  1.93 ± 0.10
NCNC#CO.OC1CON1>>NC[NH+]=C=CO.[O-]C1CON1  +0.94 ± 0.03  1.14 ± 0.03
CC(=C=S)N=O.CC(C)=CN=N>>C/C(C#[S+])=N\O.CC(C)=C=N[NH-]  +2.36 ± 0.09  2.40 ± 0.09
CPN(O)C=O.PC1CCN=N1>>C[P-]N(O)C=O.PC1CCN=[NH+]1  +1.18 ± 0.04  1.56 ± 0.09
C=C/C=C/C(=O)OC.[CH2-][S+](C)C>>C=C=C/C=C(\[O-])OC.C[S+](C)C  +0.64 ± 0.04  1.24 ± 0.04
CC(=O)NCC(=O)Cl.[CH2-][S+](C)C>>C/C([O-])=N/CC(=O)Cl.C[S+](C)C  -0.28 ± 0.04  0.24 ± 0.04